Computed reactions, easiest found (electronic energies, gas phase; reactants and products apart; machine-learned potential)

From C=CC(F)(C=C)OC
1. C=C/C(F)=C/C.C=O; ΔE 9.7 ± 0.6 kcal/mol; Ea = 50.6 ± 0.6 kcal/mol
2. C=C=C(C=C)OC.F; ΔE 26.0 ± 0.6 kcal/mol; Ea = 52.2 ± 0.6 kcal/mol
3. C=C/C(F)=C\C.C=O; ΔE 11.2 ± 0.6 kcal/mol; Ea = 54.5 ± 0.6 kcal/mol
4. C#C.C/C=C(\F)OC; ΔE 38.1 ± 0.6 kcal/mol; Ea = 73.8 ± 0.6 kcal/mol
5. C=C=C(F)C=C.CO; ΔE 34.8 ± 0.6 kcal/mol; Ea = 82.9 ± 0.6 kcal/mol
6. COC1(F)C=CCC1; ΔE -21.4 ± 0.6 kcal/mol; Ea = 102.6 ± 0.6 kcal/mol
7. CO[C@@]1(F)C=C[C@H]1C; ΔE 3.0 ± 0.6 kcal/mol; Ea = 103.0 ± 0.6 kcal/mol


From CCP(C)C=O.OC1NC1(O)O
1. CCP(C)[C@@H](O)O[C@@H]1NC1(O)O; ΔE -10.1 ± 0.8 kcal/mol; Ea = 38.5 ± 0.8 kcal/mol
2. CCPC.O=CN1C(O)C1(O)O; ΔE -4.1 ± 0.8 kcal/mol; Ea = 51.7 ± 0.9 kcal/mol


From CC#CSC(C)CC
1. C/C=C/C.CC=C=S; ΔE 13.4 ± 0.6 kcal/mol; Ea = 43.8 ± 0.6 kcal/mol
2. C/C=C\C.CC=C=S; ΔE 14.4 ± 0.6 kcal/mol; Ea = 44.2 ± 0.6 kcal/mol
3. C=CCC.CC=C=S; ΔE 15.9 ± 0.6 kcal/mol; Ea = 45.0 ± 0.6 kcal/mol
4. CCC(C)C(C)=C=S; ΔE -11.1 ± 0.6 kcal/mol; Ea = 66.3 ± 0.6 kcal/mol
5. C=CCC.CC#CS; ΔE 27.4 ± 0.6 kcal/mol; Ea = 66.7 ± 2.1 kcal/mol


From C[SiH2]/C=C(/CN)C(N)[SiH3]
1. C[Si@@H]1C=C(CN)[C@@H]([SiH3])N1.[H][H]; ΔE -5.5 ± 0.6 kcal/mol; Ea = 49.5 ± 0.6 kcal/mol
2. C[SiH2]/C=C(/CN)C([NH3+])[SiH2-]; ΔE 39.4 ± 0.7 kcal/mol; Ea = 56.8 ± 0.7 kcal/mol
3. C[SiH](N)/C=C(/CN)C[SiH3]; ΔE -33.0 ± 0.6 kcal/mol; Ea = 73.2 ± 0.7 kcal/mol
4. C/[SiH]=C/C(=C\[SiH3])CN.N; ΔE 26.5 ± 0.6 kcal/mol; Ea = 92.3 ± 2.1 kcal/mol
5. C=N.C[SiH2]/C=C\C(N)[SiH3]; ΔE 25.3 ± 0.6 kcal/mol; Ea = 108.1 ± 0.6 kcal/mol


From [O-]/C(O)=N\Cc1ccc(C(F)(F)F)cc1
1. O=C([O-])NCc1ccc(C(F)(F)F)cc1; ΔE -9.9 ± 1.1 kcal/mol; Ea = 27.5 ± 1.1 kcal/mol


From C=C[C@@H]1[C@H](SC)[C@@]1(O)S
1. C=C/C=C\C(=O)S.CS; ΔE -8.8 ± 0.6 kcal/mol; Ea = 38.1 ± 0.7 kcal/mol
2. C=CCC(SC)C(O)=S; ΔE -23.1 ± 0.6 kcal/mol; Ea = 52.1 ± 0.6 kcal/mol
3. C=CC(CSC)C(O)=S; ΔE -23.7 ± 0.6 kcal/mol; Ea = 55.1 ± 0.7 kcal/mol